Computed reactions, easiest found (gas phase, no zero-point energy; products apart)

Start: C=C1C(=C=O)PC(=O)C1Cl
  C=C1[C@@H](Cl)C(=O)P2C(=O)[C@H]12   Ea = 45.3 ± 0.7 kcal/mol; energy change 11.2 ± 0.7 kcal/mol
  C=C1C(=C=O)P=C(O)C1Cl   Ea = 59.0 ± 0.7 kcal/mol; energy change 1.9 ± 0.7 kcal/mol
  C=C1C(C=O)=PC(=O)C1Cl   Ea = 75.8 ± 2.2 kcal/mol; energy change -2.9 ± 0.7 kcal/mol


Start: CSC(=O)C#COC(C)=S
  C=C=S.CSC(=O)C=C=O   Ea = 33.8 ± 0.7 kcal/mol; energy change -9.9 ± 0.7 kcal/mol
  C=S.CC(=S)OC=C=C=O   Ea = 43.2 ± 0.7 kcal/mol; energy change 23.1 ± 0.7 kcal/mol
  C=C([S-])[O+]=C=CC(=O)SC   Ea = 56.8 ± 2.1 kcal/mol; energy change 45.8 ± 2.1 kcal/mol
  COC(=S)C#COC(C)=S   Ea = 63.3 ± 0.7 kcal/mol; energy change 13.4 ± 0.7 kcal/mol
  CSC#CC(=O)OC(C)=S   Ea = 66.7 ± 0.7 kcal/mol; energy change -10.5 ± 0.7 kcal/mol


Start: C=C(CO)OC(C)(O)O
  CC(=O)CO.CC(=O)O   Ea = 24.3 ± 0.4 kcal/mol; energy change -16.6 ± 0.4 kcal/mol
  C=C(O)CO.CC(=O)O   Ea = 34.0 ± 0.4 kcal/mol; energy change -3.4 ± 0.4 kcal/mol
  C=C(O)O.CC(=O)CO   Ea = 39.7 ± 0.4 kcal/mol; energy change 10.4 ± 0.4 kcal/mol
  C=C(CO)OC(C)=O.O   Ea = 40.1 ± 0.4 kcal/mol; energy change -0.2 ± 0.4 kcal/mol
  CC(O)(O)OC1(C)CO1   Ea = 62.7 ± 0.4 kcal/mol; energy change 5.2 ± 0.4 kcal/mol


Start: C[C@@]1(CN)O[C@H](F)C1=S
  C[C@]1(CN)S[C@]12O[C@@H]2F   Ea = 48.9 ± 0.6 kcal/mol; energy change 11.9 ± 0.6 kcal/mol
  C/C(=C/N)C(=S)C(O)F   Ea = 53.9 ± 0.7 kcal/mol; energy change -24.6 ± 0.6 kcal/mol


Start: C#CC1=C=CC(C)ON1
  C#CC(=N)C#C.CC=O   Ea = 19.2 ± 0.6 kcal/mol; energy change -29.7 ± 0.6 kcal/mol
  C#CC#C/C=C/C.N=O   Ea = 33.7 ± 0.7 kcal/mol; energy change 12.4 ± 0.7 kcal/mol
  C#CC1=C2CC(C)ON12   Ea = 75.0 ± 0.7 kcal/mol; energy change 10.7 ± 0.6 kcal/mol


Start: C=C(C)OC(=C)C(=O)Br
  C=C1CC(O)(Br)C(=C)O1   Ea = 47.6 ± 0.6 kcal/mol; energy change -3.2 ± 0.6 kcal/mol
  C#CC.CC(=O)C(=O)Br   Ea = 56.8 ± 0.6 kcal/mol; energy change 22.0 ± 0.6 kcal/mol
  C=C=C.CC(=O)C(=O)Br   Ea = 60.5 ± 0.7 kcal/mol; energy change 23.4 ± 0.7 kcal/mol
  C#CC(=O)Br.CC(C)=O   Ea = 62.7 ± 0.6 kcal/mol; energy change 23.4 ± 0.6 kcal/mol
  C=C(C)OC1=C(Br)OC1   Ea = 66.9 ± 0.6 kcal/mol; energy change 38.9 ± 0.6 kcal/mol
  C=C(O)C(=O)Br.C=C=C   Ea = 75.6 ± 0.6 kcal/mol; energy change 28.0 ± 0.6 kcal/mol
  C=C1COC(Br)C(=C)O1   Ea = 77.2 ± 0.7 kcal/mol; energy change 9.3 ± 0.6 kcal/mol